Substituent effects on [R]CC(N)=O with hydroxylamine (addition), calculated (electronic energies, gas phase; relative to separate molecules; lowest routes found; machine-learned potential, ±0.6 kcal/mol)

R = amino: NCC(N)=O.NO → NCC(N)(O)ON

barrier, kcal/mol
CC(N)=O.NO → CC(N)(O)ON: 33.9
N#CCCC(N)=O.NO → N#CCCC(N)(O)ON: 37.3
NC(=O)CCCl.NO → NOC(N)(O)CCCl: 37.1
NC(=O)COC(F)(F)F.NO → NOC(N)(O)COC(F)(F)F: 35.6
CCC(N)=O.NO → CCC(N)(O)ON: 34.2
NCC(N)=O.NO → NCC(N)(O)ON: 36.0
NC(=O)CCC(=O)O.NO → NOC(N)(O)CCC(=O)O: 37.7